[R]C=CC(=O)O (loss of carbon dioxide): computed barriers against R (electronic energies, gas phase; products apart; closed-shell steps only; lowest routes found)

R = mercapto: O=C(O)/C=C\S → C=CS.O=C=O

| R | barrier (kJ/mol) | reaction energy (kJ/mol) |
|---|---|---|
| 4-methoxyphenyl | 256 ± 2 | -23 ± 2 |
| 4-methylphenyl | 265 ± 2 | -25 ± 2 |
| methylthio | 271 ± 2 | -18 ± 2 |
| isopropenyl | 278 ± 1 | -34 ± 1 |
| mercapto | 280 ± 2 | +2 ± 2 |
| cyclopropyl | 284 ± 1 | -8 ± 1 |
| fluoro | 290 ± 2 | -27 ± 2 |
| methyl | 291 ± 1 | -14 ± 1 |
| aminomethyl | 292 ± 2 | -15 ± 2 |
| chloro | 292 ± 2 | -27 ± 2 |
| bromo | 293 ± 2 | -27 ± 2 |
| cyclobutyl | 297 ± 2 | -13 ± 2 |
| fluoromethyl | 307 ± 2 | -13 ± 2 |
| cyanomethyl | 307 ± 2 | -19 ± 2 |
| difluoromethyl | 307 ± 2 | -24 ± 2 |
| cyano | 308 ± 2 | -31 ± 2 |